Computed reactions, easiest found (gas phase, no zero-point energy; products apart; closed-shell steps only)

reaction, reaction energy, barrier (kcal/mol)
C/C=C(\F)C1=CCO1>>C=CC(=O)/C(F)=C/C  -25.6 ± 0.6  27.2 ± 0.6
C/C=C(\F)C1=CCO1>>C[C@H]1C(F)=C2OC[C@@H]21  40.5 ± 0.6  63.1 ± 0.6
C/C=C(\F)C1=CCO1>>C/C=C(\F)[C-]1CC=[O+]1  42.5 ± 2.1  65.9 ± 0.6
C/C=C(\F)C1=CCO1>>C#C/C(F)=C/C.C=O  23.4 ± 0.6  71.7 ± 2.1
C/C=C(\F)C1=CCO1>>C=C/C(F)=C1\CCO1  -1.8 ± 0.6  75.9 ± 0.6
C#CCCP(=O)(OC)OC>>C#CCC=P(O)(OC)OC  42.2 ± 0.7  67.6 ± 0.7
C#CCCP(=O)(OC)OC>>C#CCCP1(O)(OC)CO1  48.9 ± 0.7  67.9 ± 0.7
C#CCCP(=O)(OC)OC>>COP1(OC)=C(C=O)CC1  30.8 ± 0.7  75.2 ± 0.7
C#CCCP(=O)(OC)OC>>C=C1CC1P(=O)(OC)OC  3.5 ± 0.7  85.9 ± 2.1